Calculated relative energies of isomers, kJ/mol (gas phase, electronic energies; best shapes found; ±2 kJ/mol)

| isomer | energy |
|---|---|
| S=c1ccnc[nH]1 | 0 |
| Sc1ccncn1 | 7 |
| Sc1cc[nH+][c-]n1 | 204 |
| SC1=C=CN=CN1 | 245 |
| SC1=N[C]N=CC1 | 326 |

| isomer | energy |
|---|---|
| Clc1ncccn1 | 0 |
| [C-]#[N+]/C(Cl)=N\C=C | 222 |
| ClC1=NC=C=CN1 | 253 |
| ClC1C=CN=C=N1 | 253 |

| isomer | energy |
|---|---|
| C=C(C)c1nccc([SiH3])n1 | 0 |
| C=CCc1nccc([SiH3])n1 | 20 |
| [SiH3]c1ccnc(C2CC2)n1 | 31 |
| [SiH3]C1=NC(=C2CC2)N=CC1 | 205 |
| [SiH3]C1=NC2=CCCC1C=N2 | 228 |
| C1=N[C@H](C2CC2)N=C2[SiH2][C@@H]12 | 275 |

| isomer | energy |
|---|---|
| C=C1CNC(C)S1 | 0 |
| C=C1CNCCS1 | 20 |
| C=CNCC(C)=S | 64 |
| C1CS[C@H]2C[C@H]2N1 | 69 |
| C=NCC(=C)SC | 95 |
| C=C=CNCCS | 149 |